Easiest reactions found, calculated (gas phase, electronic energies; products apart; closed-shell steps only)

reaction, barrier, reaction energy (eV)
C/N=C(/CC#N)CCF >> C=C/C(CC#N)=N\C.F  2.79 ± 0.03  0.49 ± 0.03
C/N=C(/CC#N)CCF >> C/N=C(\CCF)C1C=N1  3.47 ± 0.09  1.81 ± 0.03